Computed reactions and their energies (gas phase, electronic energies; products apart; ±2 kJ/mol)

Start: C[C@@H](N)[C@@H]1CNCOP1C
  C=NC[C@@H]([C@@H](C)N)P(C)O   reaction energy 32 kJ/mol
  C=P[C@@H](CNCO)[C@@H](C)N   reaction energy 147 kJ/mol
  C.CP1OCNCC1C=N   reaction energy 68 kJ/mol
  CC=N.CP1CCNCO1   reaction energy 73 kJ/mol
  C=NCOP(C)CC(C)N   reaction energy 67 kJ/mol

Start: NC(F)(Cl)C(=O)O
  Cl.N=C(F)C(=O)O   reaction energy 50 kJ/mol
  F.N=C(Cl)C(=O)O   reaction energy 51 kJ/mol
  OC1(O)NC1(F)Cl   reaction energy 166 kJ/mol

Start: C=C(S)C(=S)CC
  CCC1=C(S)CS1   reaction energy 3 kJ/mol
  C=C1SC1(S)CC   reaction energy 41 kJ/mol
  CC/C(S)=C1\CS1   reaction energy 39 kJ/mol
  CCC1(S)CC1=S   reaction energy 81 kJ/mol
  CCC(=S)C(C)=S   reaction energy -9 kJ/mol
  C/C(S)=C1/SC1C   reaction energy 23 kJ/mol

Start: CN1[C@@]2(CF)C[C@@]12O
  C=C(CF)N(C)[C]O   reaction energy -86 kJ/mol
  C=C(O)/C(CF)=N/C   reaction energy -206 kJ/mol
  C=C(CF)/C(O)=N\C   reaction energy -225 kJ/mol
  C[NH+]1C(=O)C[C-]1CF   reaction energy -14 kJ/mol
  CN1C(=O)C1(C)CF   reaction energy -161 kJ/mol

Start: CBCC(C)C(C)(C)OC
  CBCC(C)(OC)C(C)C   reaction energy 1 kJ/mol
  C=C(C)C(C)CBC.CO   reaction energy 70 kJ/mol
  C.CBC/C(C)=C(\C)OC   reaction energy 69 kJ/mol

Start: C[C@@H]1OCC[Si@@H](C)P1
  C/C=P\[SiH](C)CCO   reaction energy 55 kJ/mol
  C=CP[SiH](C)CCO   reaction energy 50 kJ/mol
  C=C[Si@@H](C)P[C@H](C)O   reaction energy 52 kJ/mol
  C=COCC[SiH](C)P   reaction energy 71 kJ/mol
  C.CC1OCC[SiH]=P1   reaction energy 140 kJ/mol
  CCOC(C)/P=[SiH]\C   reaction energy 126 kJ/mol
  C.C[SiH]1CCOC=P1   reaction energy 65 kJ/mol

Start: C=C(/C=N\C)C(C)(C)S
  C=N/C=C(\C)C(C)(C)S   reaction energy -18 kJ/mol

Start: CCC(=O)/N=N/C1C=C[C]S1
  CCC(=O)/N=N/C=C/C=C=S   reaction energy -114 kJ/mol
  CCC(=O)/N=N/C=C\C=C=S   reaction energy -116 kJ/mol
  C=C=C/N=N/C(=O)CC.[C-]#[S+]   reaction energy 117 kJ/mol